[R]CNC(=O)C[SiH3] ([1,3] hydrogen shift): calculated barriers against R (gas phase, electronic energies; closed-shell steps only; lowest routes found; machine-learned potential, ±0.6 kcal/mol)

R = ethynyl: C#CCNC(=O)C[SiH3] → C#CCN/C(O)=C/[SiH3]

barrier, reaction energy (kcal/mol)
- ethyl  59.2  20.8
- H  59.2  21.4
- 2-furyl  59.7  19.6
- ethynyl  59.8  19.2
- bromo  61.0  18.2